Calculated relative energies of isomers, kJ/mol (gas phase, electronic energies; best shapes found)

CCC(=S)C(=O)Br < O=C1CCC1(S)Br < OC1(Br)CCC1=S < O[C@@H]1C(=S)C[C@@H]1Br < OC1(Br)CC=C1S
0, 33 ± 2, 56 ± 2, 73 ± 2, 79 ± 2

CC1=NC/1=C(\C)CO < C=C1N/C1=C(\C)CO < C=C1N/C1=C(/C)CO < C=C(CO)C1=C(C)N1 < C=C1COC2(C)[NH2+][C-]12
0, 30 ± 2, 31 ± 2, 90 ± 2, 106 ± 2

NN1CN=NC1=O < OC1=NNC=NN1 < O=C1N=NCNN1 < OC1=NNCN=N1 < O[C-]1N=NCN=[NH+]1 ≈ OC12N=NCN1N2 < N=[N+]1CN=N[C-]1O
0, 10 ± 2, 39 ± 2, 59 ± 2, 111 ± 2, 111 ± 2, 126 ± 2

O=C=C=C1NCCO1 < O=C=C=C=NCCO < OC=C=C1N=CCO1 < OC#CC1=NCCO1 < O=CCN=C=C=CO
0, 55 ± 2, 86 ± 2, 100 ± 2, 121 ± 3

CC(=O)C1CCC1=O < CC(=O)CCC=C=O < CC(=O)C1(C=O)CC1 < CC(=O)C1=C(O)CC1 < C/C(O)=C/CC=C=O < C=C1O[C@@]2(O)CC[C@@H]12
0, 13 ± 1, 24 ± 1, 25 ± 1, 56 ± 1, 122 ± 1

C=C1COC(Cl)C1 < C=C(CCl)CC=O < C=C1COCC1Cl < C=C(/C=C/Cl)CO < C=C(/C=C\Cl)CO
0, 6 ± 2, 24 ± 2, 45 ± 2, 53 ± 2

CC(C)(C=O)C(=O)S < COC(=S)C(C)C=O < CO/C(S)=C(\C)C=O
0, 51 ± 2, 87 ± 2

CCC(=O)CC(C)CCOC < C/C=C(\O)CC(C)CCOC < C/C=C(/O)CC(C)CCOC
0, 42 ± 2, 49 ± 2

C=C(C#CC#CC(=N)N)CC < N=C(N)C#CC#CC1CCC1 < N=C(N)C=C=C=C1[C@H]2CC[C@@H]12 < NC1=NC/1=C/C#CC1CCC1
0, 30 ± 3, 90 ± 3, 106 ± 3